Calculated reactions (electronic energies, gas phase; relative to separate molecules; ±2 kJ/mol)

C/C(N)=C\C#[CH:1].O[C@@H]1[C@H](P)C[NH:2]1>>C/C(N)=C\[C-]=[CH:1]\[NH+:2]1CC(P)C1O
formed C1–N2
Ea = 174 kJ/mol   reaction energy 138 kJ/mol

* * *

C[C@H]1S[S:1][C@H:2]([SH:3])[C@H]1O>>C[C@@H](S[SH:1])[C@H](O)[CH:2]=[S:3]
broken S1–C2, S3–H4; formed S1–H4
Ea = 152 kJ/mol   reaction energy 58 kJ/mol

C[C@H]1S[S:1][C@H]([SH:2])[C@H]1O>>CC1S[SH+:1]C([S-:2])C1O
broken S2–H3; formed S1–H3
Ea = 157 kJ/mol   reaction energy 120 kJ/mol